Calculated relative energies of isomers, eV (gas phase, electronic energies; best shapes found; machine-learned potential, ±0.03 eV)

O=C=NC(F)(CF)C1=NC1  0.00
[C-]#[N+]CC(F)(CF)OC#N  0.22
N=C1O[C@](F)(CF)[C@@]12C=N2  0.73
N=C1O[C@](F)(CF)[C@]12C=N2  0.74
N#COC(F)(CF)C1=NC1  1.23
N=C1OC(F)(CF)C2=CN12  2.24

---

C/C=C1/OCC(C)N1F  0.00
C[C@H]1CO[C@H](C)[C]N1F  1.11
CC#CN(F)C(C)CO  1.38